Addition, calculated (gas phase, no zero-point energy; relative to separate molecules)

barrier, reaction energy in eV
- C/N=N/CCCl.O=C=C=C=C=S → C/N=[N+](/CCCl)C(=C=S)C#C[O-]: 0.36 ± 0.09, -0.33 ± 0.10
- CS/C=C(/C)Cl.S/C=C1\CO1 → CS[C@@H]([C@@H](C)Cl)[C@@]1(C=S)CO1: 0.98 ± 0.04, -1.34 ± 0.03
- COC1=CN(Cl)O1.N/C(S)=N/O → COC1(N/C(S)=N/O)CN(Cl)O1: 1.64 ± 0.04, -1.35 ± 0.04
- N=C1C=CC1Br.N=C1CC=C1Cl → N=C1C[C@@H](/N=C2/CC=C2Cl)[C@@H]1Br: 1.70 ± 0.04, -1.05 ± 0.04